Retro-[2+2] cycloaddition, calculated (gas phase, no zero-point energy; products apart; closed-shell steps only; machine-learned potential)

(reaction energy, barrier; eV)
BrOC#CC1CN=N1>>C=CC#COBr.N#N  -2.63 ± 0.02  1.50 ± 0.09
C=C=C1COP1C>>C=C=C=PC.C=O  1.48 ± 0.02  2.76 ± 0.03
C[C@H](S)[C@@H]1COC1(C)C>>C=O.CC(C)=CC(C)S  0.65 ± 0.03  2.61 ± 0.03
C=C[C@H]1N[C@@H](C[SiH3])O1>>C=CC=N.O=CC[SiH3]  -0.14 ± 0.02  1.54 ± 0.03
C=NC1=CC(COC)O1>>C#CN=C.COCC=O  1.18 ± 0.03  2.65 ± 0.03
C1CC(C2CS2)=N1>>C=C.N#CC1CS1  0.17 ± 0.02  2.36 ± 0.09
CC(O)C1(C)OCO1>>C=O.CC(=O)C(C)O  -0.06 ± 0.01  1.64 ± 0.01
C=C1C(=O)N=C1N>>C=C=C=O.N#CN  1.81 ± 0.02  2.58 ± 0.02
C=C=C1COP1C>>C=C=C=C.CP=O  0.96 ± 0.02  2.28 ± 0.02
NC1CC(=S)O1>>C=C=S.NC=O  0.53 ± 0.02  1.74 ± 0.02